Computed reactions and their energies (gas phase, no zero-point energy; reactants and products apart; machine-learned potential, ±0.03 eV)

Reactant: CSCC(=C=O)/C(C)=N/N
Product: CSCC1=C(C)N(N)C1=O
Reaction energy: 0.25 eV

Reactant: CSCC(=C=O)/C(C)=N/N
Product: C=[S+]CC(=C/[O-])/C(C)=N/N
Reaction energy: 1.60 eV

Reactant: CSCC(=C=O)/C(C)=N/N
Product: C/C(NN)=C1/CSCC1=O
Reaction energy: -0.66 eV

Reactant: CSCC(=C=O)/C(C)=N/N
Product: C=C=NN.CSCC#CO
Reaction energy: 3.21 eV

---

Reactant: O=C1N=CCO1.S=C1SC12CO2
Product: O=C1OC[C@H]2S[C@]3(CO3)C(=S)N12
Reaction energy: -2.05 eV

Reactant: O=C1N=CCO1.S=C1SC12CO2
Product: O=C1OC[C@H]2S[C@@]3(CO3)C(=S)N12
Reaction energy: -2.10 eV

Reactant: O=C1N=CCO1.S=C1SC12CO2
Product: C1#[N+][CH-]COS[C@]2(O1)S[C@]21CO1
Reaction energy: 2.62 eV

---

Reactant: COCCC(=O)/C=C1/SC1O
Product: COCCC(=O)/C=C(/S)C=O
Reaction energy: -0.53 eV

Reactant: COCCC(=O)/C=C1/SC1O
Product: COCCC(=O)CC(=S)C=O
Reaction energy: -0.52 eV

Reactant: COCCC(=O)/C=C1/SC1O
Product: COCCC(=O)/C=[C-]\[S+]=C/O
Reaction energy: 1.71 eV